Calculated reactions and barriers (gas phase, no zero-point energy; reactants and products apart)

CP[CH:3]=C=C[OH:4].O/[CH:2]=C(/Cl)C=[NH:1]>>CP[C:3]#CC=[O:4].O[CH2:2]/C(Cl)=C\[NH2:1]
broken C3–H5, O4–H6; formed N1–H6, C2–H5
Ea = 46.5 ± 0.8 kcal/mol, reaction energy +3.7 ± 0.8 kcal/mol

CCC(CO)C(=C=[NH:1])[S:2][NH2:3]>>CCC(CO)C(C#[N:1])=[S:2].[NH3:3]
broken N1–H4, S2–N3; formed N3–H4
Ea = 34.1 ± 0.7 kcal/mol, reaction energy -9.8 ± 0.7 kcal/mol

CCC(CO)C(=[C:1]=N)[S:2][NH2:3]>>CCC(CO)C([C:1](=N)[NH2:3])=[S:2]
broken S2–N3; formed C1–N3
Ea = 48.1 ± 2.1 kcal/mol, reaction energy -27.6 ± 0.7 kcal/mol

C[CH2:1][CH:2](CO)C(=C=[NH:3])SN>>C[CH3:1].NS/C(C#[N:3])=[CH:2]\CO
broken C1–C2, N3–H4; formed C1–H4
Ea = 84.1 ± 0.7 kcal/mol, reaction energy +4.1 ± 0.7 kcal/mol

CC(CBr)S[N:1]=C(O)[OH:2]>>CC(CBr)S[NH:1]C(O)=[O:2]
broken O2–H3; formed N1–H3
Ea = 34.2 ± 0.6 kcal/mol, reaction energy -13.2 ± 0.6 kcal/mol

C[CH:1](SN=C(O)O)[CH2:2][Br:3]>>C[C:1](SN=C(O)O)=[CH2:2].[BrH:3]
broken C1–H4, C2–Br3; formed Br3–H4
Ea = 58.4 ± 0.6 kcal/mol, reaction energy +19.1 ± 0.6 kcal/mol

OC(O)=NS[CH:2]([CH3:1])[CH2:3][Br:4]>>OC(O)=NS[CH:2]([CH2:3][CH3:1])[Br:4]
broken C1–C2, C3–Br4; formed C1–C3, C2–Br4
Ea = 63.1 ± 0.7 kcal/mol, reaction energy +0.8 ± 0.6 kcal/mol

CC1=CC=[N:1]C(Cl)[C:2](Cl)=C1>>CC1=C[C@:2]2(Cl)[C@@H](Cl)[N:1]2C=C1
formed N1–C2
Ea = 22.5 ± 0.7 kcal/mol, reaction energy +16.1 ± 0.7 kcal/mol

CC1=[CH:1]C=N[CH:2]([Cl:3])C(Cl)=C1>>CC1=CC(Cl)=[CH:2]N=C[CH:1]1[Cl:3]
broken C2–Cl3; formed C1–Cl3
Ea = 27.1 ± 0.8 kcal/mol, reaction energy -0.5 ± 0.7 kcal/mol

C[C:1]1=CC=N[CH:2]([Cl:3])C(Cl)=C1>>C[C:1]1([Cl:3])C=CN=[CH:2]C(Cl)=C1
broken C2–Cl3; formed C1–Cl3
Ea = 27.5 ± 0.8 kcal/mol, reaction energy +3.5 ± 0.7 kcal/mol

CC1=[CH:1]C=N[CH:2](Cl)C(Cl)=C1>>CC1=CC(Cl)=[C:2](Cl)N=C[CH2:1]1
broken C2–H3; formed C1–H3
Ea = 32.7 ± 0.7 kcal/mol, reaction energy -2.4 ± 0.7 kcal/mol

C[C:1]1=CC=N[CH:2](Cl)C(Cl)=C1>>C[CH:1]1C=CN=[C:2](Cl)C(Cl)=C1
broken C2–H3; formed C1–H3
Ea = 37.6 ± 0.7 kcal/mol, reaction energy +2.5 ± 0.7 kcal/mol

CC1=[CH:1][CH:2]=[N:3]C(Cl)[C:4](Cl)=C1>>CC1=C[C@:4]2(Cl)[C@@H](Cl)[N:3]3[C@H:1]1[C@@H:2]32
formed C1–N3, C2–C4
Ea = 73.6 ± 0.7 kcal/mol, reaction energy +33.0 ± 0.7 kcal/mol

CC[C:1](N(C)N)([OH:2])[Cl:3]>>CC[C:1](N(C)N)=[O:2].[ClH:3]
broken C1–Cl3, O2–H4; formed Cl3–H4
Ea = 7.3 ± 0.6 kcal/mol, reaction energy +1.2 ± 0.6 kcal/mol

CC[C:1](Cl)(N(C)[NH2:3])[OH:2]>>CC/[C:1](Cl)=[N+](/C)[NH-:3].[OH2:2]
broken C1–O2, N3–H4; formed O2–H4
Ea = 58.5 ± 0.6 kcal/mol, reaction energy +37.7 ± 0.6 kcal/mol

CN(N)[C:2](O)([CH2:1]C)[Cl:3]>>CN(N)[C@@H:2](O)[C@@H:1](C)[Cl:3]
broken C1–H4, C2–Cl3; formed C1–Cl3, C2–H4
Ea = 62.9 ± 0.6 kcal/mol, reaction energy +7.1 ± 0.6 kcal/mol

CCC(O)(Cl)[N:1]([CH3:2])[NH2:3]>>CCC(O)(Cl)[N:1]=[CH2:2].[NH3:3]
broken N1–N3, C2–H4; formed N3–H4
Ea = 80.8 ± 0.6 kcal/mol, reaction energy -1.5 ± 0.6 kcal/mol

C=C(C[SiH3])[PH:1][CH:2]1C[B:3]1CC>>C=C(C[SiH3])/[P:1]=[CH:2]/C[BH:3]CC
broken P1–H4, C2–B3; formed B3–H4
Ea = 11.5 ± 0.7 kcal/mol, reaction energy -6.8 ± 0.7 kcal/mol

CCB1[CH:3]([PH:2]C(C[SiH3])=[CH2:1])[CH2:4]1>>CCB1[CH:3]=[CH:4]1.[SiH3]CC([CH3:1])=[PH:2]
broken P2–C3, C4–H5; formed C1–H5
Ea = 39.8 ± 0.7 kcal/mol, reaction energy +15.2 ± 0.7 kcal/mol

C=C(C[SiH3])P[CH:1]1[CH2:2][B:3]1CC>>C=C(C[SiH3])P/[CH:1]=[CH:2]\[BH:3]CC
broken C1–B3, C2–H4; formed B3–H4
Ea = 53.0 ± 0.7 kcal/mol, reaction energy -5.8 ± 0.7 kcal/mol

C=C(C[SiH3])[PH:1]C1B(CC)[CH2:2]1>>C=C(C[SiH3])[PH2+:1]C1[B-](CC)=[CH:2]1
broken C2–H3; formed P1–H3
Ea = 56.4 ± 0.7 kcal/mol, reaction energy +36.0 ± 0.7 kcal/mol

C=C(C[SiH3])[PH:1][CH:2]1B(CC)[CH2:3]1>>C=C(C[SiH3])[PH2:1].CCB1[CH:2]=[CH:3]1
broken P1–C2, C3–H4; formed P1–H4
Ea = 74.1 ± 2.1 kcal/mol, reaction energy +19.5 ± 0.7 kcal/mol